[1,3] hydrogen shift: 6 computed examples (electronic energies, gas phase; closed-shell steps only; from a machine-learned potential)

barrier, reaction energy in kcal/mol
C=C(CC)C(N)(S)C#CO → C=C(CC)C([NH3+])([S-])C#CO: 31 ± 1, 20 ± 1
BNC(C)(N)C(=C)C → [BH2-]=NC(C)([NH3+])C(=C)C: 51 ± 1, 44 ± 1
C/C=C(\N)SC(=S)CN → C/C=C(\N)S/C(S)=C/N: 64 ± 1, -1 ± 1
C=C1N=C(C)N=C(C)C1C → C=C1[N-]C(=C)C(C)C(C)=[NH+]1: 67 ± 1, 39 ± 1
CC(=O)CCC(Cl)CO → C=C(O)CCC(Cl)CO: 70 ± 1, 13 ± 1
CC(C)(CN)C1=CN1 → CC(C)(CN)C1=NC1: 81 ± 2, -34 ± 1